Computed activation energies (electronic energies, gas phase; relative to separate molecules; closed-shell steps only; ±0.6 kcal/mol)

product, barrier (kcal/mol)

# CCC1(C#N)CNCO1
C=NCC(O)(C#N)CC	54.4
CCC(=C=N)CNC=O	67.4
C=NCOC(=C=N)CC	75.0
C/C=C(/C#N)CNCO	77.2
C=C.N=C=C1CNCO1	78.6
CCC12CN(CO1)C2=N	96.8
# CC([SiH3])CS.COCP
C.CC(CS)[SiH2]OCP	66.5
CO[SiH2]C(C)CS.CP	71.2
# COC/C(Cl)=C/C(C)(O)O
COC/C(Cl)=C/C(C)=O.O	44.2
C=C(Cl)COC.CC(=O)O	71.7
COC[C@H](Cl)[C@@H]1O[C@@]1(C)O	75.1
C.COC/C(Cl)=C/C(=O)O	80.1
# C#CCC([SiH2]C#N)C(C)=O
C=C=CO/C(C)=C\[SiH2]C#N	50.6
C#CC/C([SiH2]C#N)=C(\C)O	60.4
C[C@H]1OC=C=C[C@H]1[SiH2]C#N	75.3
# C=C1[C@H](N)[C@]1(C)OC
CO/C(C)=C(\C)C=N	25.2
C=CC(C)(C=N)OC	48.5
C=O.CC1=C(C)C1N	55.1
C=C1C(=C)C1N.CO	73.9
# CCO[C@H]1C[C@@H](C)[C@@H]1N
C=C.CC(CN)CC=O	77.2
CCOCCC(C)C=N	89.2
CCCC(C=N)OCC	89.2